Calculated reactions, lowest barriers found (electronic energies, gas phase; products apart; closed-shell steps only; machine-learned potential)

reaction, barrier, reaction energy (kJ/mol)
C/C=C(/CS)NC(C)=C=S>>C/C=C\NC(C)=C=S.C=S  469 ± 3  125 ± 3
C=N[C@]1(N)[C@@H](O)NNS[C@@H]1C>>C=N[C@](N)(C=O)[C@@H](C)SNN  177 ± 3  52 ± 3
C=N[C@]1(N)[C@@H](O)NNS[C@@H]1C>>C=N[C@]1(N)C=NNS[C@@H]1C.O  242 ± 3  44 ± 3
C=N[C@]1(N)[C@@H](O)NNS[C@@H]1C>>C=N[C@@H](N)[C@@H](C)SNNC=O  341 ± 3  -22 ± 3
FCC1(P)CS1>>FCC(=P)CS  194 ± 2  9 ± 2
FCC1(P)CS1>>C=C(CF)SP  238 ± 9  -24 ± 2
FCC1(P)CS1>>F/C=C(\P)CS  248 ± 9  12 ± 2
FCC1(P)CS1>>C=C1CS1.FP  280 ± 2  58 ± 2
FCC1(P)CS1>>FC1(P)CCS1  362 ± 2  1 ± 2